Easiest computed reactions found for CSC(=O)CC#N, by partner (gas phase, no zero-point energy; relative to the pair in contact; products in contact; machine-learned potential, ±0.03 eV)

barrier and reaction energy in eV
acetylium → C/[S+]=C(/CC#N)OC(C)=O   0.13   0.10
acetate → CC(=O)O.CS/C([O-])=C/C#N   0.17   -0.08
dihydrogen phosphate → CS/C([O-])=C/C#N.O=P(O)(O)O   0.54   0.13
nitronium → CSC(=O)Cc1non[o+]1   1.67   0.54
bromide → CS.N#C/C=C(\[O-])Br   1.76   0.76